Isomers, calculated energies in kcal/mol (electronic energies, gas phase; best shapes found)

isomer,energy
O=C=C(F)CO,0.0
OCOC#CF,41.2 ± 0.4
O/C=[O+]/[C-]=C/F,52.0 ± 0.4

isomer,energy
O=C=CC1CCC(=O)O1,0.0
O=C=C/C=C/CC(=O)O,5.2 ± 0.4
O=C=C/C=C/C=C(O)O,25.6 ± 0.4
O=C=C[C@H]1C=C[C@@H](O)O1,26.3 ± 0.4
O=C=C[C@H]1C=C[C@H](O)O1,26.7 ± 0.4
O=C(O)/C=C\C1C=C1O,44.5 ± 0.4
C=C/C=C\C(=O)O[C]O,50.6 ± 0.4

isomer,energy
O=NC1=C(Cl)CCN1,0.0
[O-]/N=C1\[NH+]=CCC1Cl,7.8 ± 2.1
ClC12CCNC1=NO2,12.7 ± 2.1
O[N-]C1=C(Cl)CC=[NH+]1,24.6 ± 2.1

isomer,energy
CCC1(NCF)C=C(C)CC1,0.0
CC/C(C)=C\C(CC)=N\CF,14.2 ± 0.8
CCC(C)=C=C(CC)NCF,26.1 ± 0.8
C/C=C(/[C-]=C(/C)CC)[NH2+]CF,91.3 ± 0.8

isomer,energy
O=C/C=C\C=S,0.0
O=C=C/C=C/S,0.7 ± 0.4
O=C=CCC=S,3.4 ± 0.4
O=C1C=CC1S,3.9 ± 0.4

isomer,energy
CSC/C=C/C(N)=O,0.0
CS/C=C/CC(N)=O,0.9 ± 0.6
CSCC1C=C(N)O1,37.1 ± 0.6